Calculated relative energies of isomers, kcal/mol (gas phase, electronic energies; best shapes found; from a machine-learned potential)

isomer,energy
NOCC(=O)SSCF,0.0
NO/C=C(\O)SSCF,12.7 ± 0.6
NOCC(=S)OSCF,28.8 ± 0.6

isomer,energy
O=C1CC=CC=C1S,0.0
O=C1CC=CC=CS1,2.6 ± 0.6
O=C1C=CC[C@H]2S[C@@H]12,3.7 ± 0.6
O=C1C=CC=CC1S,5.1 ± 0.6
O=C1CC=C[C@H]2S[C@@H]12,5.5 ± 0.6
O=C=C/C=C\C=C\S,28.3 ± 0.6
O=C=C/C=C\C=C/S,28.7 ± 0.6
[O-]C1=CC=CCC1=[SH+],32.8 ± 2.1

isomer,energy
C=N/N=C(\CC)COC=O,0.0
C=C(CC)/N=N/COC=O,5.4 ± 0.7
C=NN(OC=O)C(=C)CC,39.2 ± 0.7

isomer,energy
C=CC(O)(CO)C(C)=O,0.0
C=C[C@](O)(C=O)[C@@H](C)O,2.5 ± 0.4
C[C@H]1O[C@@H](C)[C@]1(O)C=O,6.7 ± 0.4

isomer,energy
NNC1=NCNC1N,0.0
N/N=C1/NCNC1N,3.4 ± 0.6
C=NC(N)C(=N)NN,12.3 ± 0.6
N=C/C(=N\CN)NN,15.0 ± 0.6
NN[C@]12NCN[C@H]1N2,32.3 ± 0.6

isomer,energy
C[C@H]1CCSC(=O)[C@H]1N,0.0
CC1CCSC(O)=C1N,11.3 ± 0.6
C=C[C@H](C)[C@H](N)C(=O)S,18.4 ± 0.6
C=C[C@H](C)[C@H](N)C(O)=S,18.9 ± 0.6
C[C@H]1CCS[C@@]2(O)N[C@@H]12,27.2 ± 0.6
C[C@@H](CC=S)[C@H](N)C=O,28.4 ± 0.7
CC(CCS)C(N)=C=O,33.3 ± 0.6
C=CCCS/C(O)=C/N,33.8 ± 0.7
C[C@@H](CCS)[C@@H]1NC1=O,40.1 ± 0.6